Calculated reactions (electronic energies, gas phase; relative to separate molecules; from a machine-learned potential)

From O=C=CCc1ccc(Cl)cc1.c1ccncc1
1. O=C1[C@H](Cc2ccc(Cl)cc2)[C@H]2C=C[C@@H]1N=C2; Ea = 1.70 ± 0.05 eV  ([4+2] cycloaddition)

---

From CSCC=C=O.c1ccncc1
1. CSC[C@H]1C(=O)[C@H]2C=C[C@@H]1N=C2; Ea = 1.60 ± 0.04 eV  ([4+2] cycloaddition)
2. CSC[C@H]1C(=O)[C@H]2C=C[C@@H]1C=N2; Ea = 1.88 ± 0.04 eV  ([4+2] cycloaddition)
3. CS/C=C/C(=O)N1C=CC=CC1; Ea = 2.23 ± 0.09 eV  (addition)
4. CSCC(=C=O)C1C=CCN=C1; Ea = 2.40 ± 0.04 eV  (addition)

---

From O=C=CCS.c1ccncc1
1. O=C1[C@H]2C=C[C@H](N=C2)[C@H]1CS; Ea = 1.63 ± 0.03 eV  ([4+2] cycloaddition)
2. O=C1[C@H]2C=C[C@H](C=N2)[C@H]1CS; Ea = 1.73 ± 0.03 eV  ([4+2] cycloaddition)
3. O=C=CCSN1C=CCC=C1; Ea = 2.83 ± 0.09 eV  (addition)
4. SCC#COC1CC=CC=N1; Ea = 2.88 ± 0.03 eV  (addition)

---

From C#CCC=C=O.c1ccncc1
1. C#CC/C=C1\O[C@H]2C=C[C@@H]1C=N2; Ea = 1.43 ± 0.04 eV  ([4+2] cycloaddition)
2. O=C=CCC1=C[C@H]2C=C[C@@H]1C=N2; Ea = 1.46 ± 0.04 eV  ([4+2] cycloaddition)
3. C#C/C=C/C(=O)N1C=CC=CC1; Ea = 1.48 ± 0.04 eV  (addition)
4. C#CC/C=C1/O[C@H]2C=C[C@@H]1C=N2; Ea = 1.54 ± 0.04 eV  ([4+2] cycloaddition)
5. C#CC/C=C1\O[C@H]2C=C[C@@H]1N=C2; Ea = 1.57 ± 0.04 eV  ([4+2] cycloaddition)
6. C#CC[C@H]1C(=O)[C@H]2C=C[C@@H]1C=N2; Ea = 1.69 ± 0.04 eV  ([4+2] cycloaddition)
7. C#CC/C=C1\OC2C=CN1C=C2; Ea = 2.12 ± 0.04 eV  ([4+2] cycloaddition)
8. O=C=CC=C=CC1C=CC=NC1; Ea = 2.16 ± 0.04 eV  (addition)